Easiest reactions found, calculated (gas phase, no zero-point energy; relative to separate molecules; from a machine-learned potential, ±0.8 kcal/mol)

# C=CN(C)C.CC(=O)CCOO

| product | reaction energy (kcal/mol) | barrier (kcal/mol) | kind |
|---|---|---|---|
| CC(=O)CCOOC(C)N(C)C | -21.7 | 28.5 | addition |
| CC(=O)CCOOCCN(C)C | -12.7 | 63.8 | addition |